Calculated reactions, lowest barriers found (gas phase, electronic energies; reactants and products apart; closed-shell steps only; from a machine-learned potential)

{"reactant": "C=C(N)OC(C)(C)OC", "reactions_kcal_mol": [{"product": "C=C(C)OC.CC(N)=O", "barrier": 35.7, "reaction_energy": -7.3, "error": 0.7}, {"product": "C=C(C)OC.C=C(N)O", "barrier": 49.6, "reaction_energy": 16.4, "error": 0.6}, {"product": "COC(C)(C)OC(C)=N", "barrier": 57.5, "reaction_energy": -10.8, "error": 0.6, "type": "[1,3] hydrogen shift"}, {"product": "C=C=N.COC(C)(C)O", "barrier": 60.6, "reaction_energy": 22.2, "error": 0.6}, {"product": "C=C(C)OC(=C)N.CO", "barrier": 70.2, "reaction_energy": 23.2, "error": 0.6, "type": "loss of methanol"}]}

---

{"reactant": "NC(=O)OC(=O)CO", "reactions_kcal_mol": [{"product": "N=C=O.O=C(O)CO", "barrier": 20.5, "reaction_energy": 9.6, "error": 0.6, "type": "loss of isocyanic acid"}, {"product": "NC1(O)OCC(=O)O1", "barrier": 40.2, "reaction_energy": 4.3, "error": 0.6}, {"product": "NC(=O)O.O=C=CO", "barrier": 42.7, "reaction_energy": 38.7, "error": 0.6}, {"product": "NC(=O)OCC(=O)O", "barrier": 48.0, "reaction_energy": -11.9, "error": 0.6}, {"product": "N=C(O)OC(=O)CO", "barrier": 53.7, "reaction_energy": 14.9, "error": 0.6, "type": "[1,3] hydrogen shift"}]}

---

{"reactant": "C=CCON=S.C[C@@H](Cl)[C@H]1NO1", "reactions_kcal_mol": [{"product": "C=CCO/N=S1\\NC(C(C)Cl)O1", "barrier": 33.7, "reaction_energy": -38.6, "error": 2.2}]}

---

{"reactant": "C=C[SiH2]C.NNC(O)=C=O", "reactions_kcal_mol": [{"product": "C[SiH2]CCC(=O)C(=O)NN", "barrier": 12.9, "reaction_energy": -71.5, "error": 0.7, "type": "addition"}]}

---

{"reactant": "CCN(NS)C(F)SC", "reactions_kcal_mol": [{"product": "CC[NH+](N[S-])C(F)SC", "barrier": 35.3, "reaction_energy": 26.1, "error": 0.6, "type": "[1,3] hydrogen shift"}, {"product": "CCN(C=S)NS.CF", "barrier": 76.6, "reaction_energy": 9.2, "error": 0.6, "type": "loss of fluoromethane"}, {"product": "CCN(C(F)S)N(C)S", "barrier": 76.8, "reaction_energy": 5.5, "error": 0.7}]}

---

{"reactant": "C/N=C(/S)CN=O", "reactions_kcal_mol": [{"product": "C/N=C1\\C[NH+]([O-])S1", "barrier": 22.7, "reaction_energy": 13.1, "error": 0.5}, {"product": "CNC(=S)CN=O", "barrier": 26.0, "reaction_energy": -16.5, "error": 0.5, "type": "[1,3] hydrogen shift"}, {"product": "C=NO.CN=C=S", "barrier": 28.0, "reaction_energy": -13.6, "error": 0.5}]}

---

{"reactant": "CCC(=N)N(CC)CN", "reactions_kcal_mol": [{"product": "C=N.CCNC(=N)CC", "barrier": 62.9, "reaction_energy": 19.1, "error": 0.6}, {"product": "CCC#N.CCNCN", "barrier": 67.4, "reaction_energy": 13.0, "error": 0.6}, {"product": "C/C=C(/[NH-])[NH+](CC)CN", "barrier": 75.6, "reaction_energy": 46.0, "error": 0.7, "type": "[1,3] hydrogen shift"}, {"product": "C/C=C(/N)N(CC)CN", "barrier": 80.6, "reaction_energy": 13.8, "error": 0.6, "type": "[1,3] hydrogen shift"}, {"product": "C=NC(=N)CC.CCN", "barrier": 85.8, "reaction_energy": 24.9, "error": 0.6}, {"product": "CC.CCN(C#N)CN", "barrier": 108.0, "reaction_energy": 17.4, "error": 0.6, "type": "loss of ethane"}]}

---

{"reactant": "C/N=C/C=N\\C(C)=O", "reactions_kcal_mol": [{"product": "CN=C=C/N=C(/C)O", "barrier": 42.9, "reaction_energy": 15.8, "error": 0.6, "type": "[1,5] hydrogen shift"}]}

---

{"reactant": "CC(C)(C#CCO)SN", "reactions_kcal_mol": [{"product": "CC(C)=C=C(CO)SN", "barrier": 41.0, "reaction_energy": -3.9, "error": 0.7, "type": "[1,3] shift of a group"}, {"product": "CC(C)=C=CCO.N=S", "barrier": 42.8, "reaction_energy": 38.6, "error": 2.1}, {"product": "CC1(C)/C(=C\\CO)S1=N", "barrier": 45.9, "reaction_energy": 26.3, "error": 0.6}]}

---

{"reactant": "C=C=C(OC)OC(S)C=C", "reactions_kcal_mol": [{"product": "C=CC(=O)OC.C=CC=S", "barrier": 14.9, "reaction_energy": -35.5, "error": 0.7}, {"product": "C=C(C/C=C/S)C(=O)OC", "barrier": 18.9, "reaction_energy": -56.3, "error": 0.7, "type": "[3,3] sigmatropic shift"}, {"product": "C=C1C[C@@H]2[C@H](S)O[C@]12OC", "barrier": 27.8, "reaction_energy": -15.1, "error": 0.7}, {"product": "C=C=C(O)OC.C=CC=S", "barrier": 42.3, "reaction_energy": 8.6, "error": 0.7}, {"product": "C=CC(=O)S.CC#COC", "barrier": 45.8, "reaction_energy": 1.6, "error": 0.7}, {"product": "C=CC(S)OC#CC.C=O", "barrier": 54.4, "reaction_energy": 18.5, "error": 0.7, "type": "loss of formaldehyde"}]}

---

{"reactant": "C/C=C(/N)CC(C)=C=C(C)O", "reactions_kcal_mol": [{"product": "C=C(C#CC)C/C(N)=C\\C.O", "barrier": 74.0, "reaction_energy": 13.7, "error": 0.8, "type": "loss of water"}, {"product": "C/C=C(\\C)N.CC#CC(C)=O", "barrier": 78.2, "reaction_energy": 12.9, "error": 0.8}]}

---

{"reactant": "CNOC(CCl)=C1CCC1", "reactions_kcal_mol": [{"product": "C=N.O=C(CCl)C1CCC1", "barrier": 25.1, "reaction_energy": -29.4, "error": 0.7}, {"product": "C=C(ONC)C1=CCC1.Cl", "barrier": 42.7, "reaction_energy": 14.5, "error": 0.7, "type": "loss of hydrogen chloride"}]}